Isomers by computed energy, kcal/mol (gas phase, electronic energies; best shapes found; machine-learned potential, ±0.7 kcal/mol)

isomer,energy
O=C/C=C1\CNC(Cl)N1,0
Cl[C@@H]1N[C@@H]2C=CO[C@@H]2N1,3
O/C=C\[C@@H]1C=N[C@H](Cl)N1,13
O=C[C@H]1[C@H]2N[C@@H](Cl)N[C@@H]12,25

---

isomer,energy
C=[N+]1C=C(OC)O[B-]1(O)O,0
COC(=O)C1CN1B(O)O,1
CO[C@@]1(O)OB(O)N2C[C@@H]21,18
CO/C(O)=C1/CN1B(O)O,41